Retro-[4+2] cycloaddition, calculated reaction energy and barrier (gas phase, electronic energies; products apart; closed-shell steps only)

(reaction energy, barrier; eV)
COC12CCCC=C1[SiH2]2 → C=C.C=CC1=C(OC)[SiH2]1: 1.33 ± 0.03, 2.67 ± 0.03
C[C@H]1OC(C)(C)[C@H]2C=C12 → CC(C)=O.CC=C1C=C1: 0.52 ± 0.02, 1.80 ± 0.02
C#CC1=CNCOC1 → C#CC(=C)C=N.C=O: 1.22 ± 0.02, 1.84 ± 0.03
CCc1no[nH]o[nH]1 → CCC(=N)N=O.N=O: -0.29 ± 0.02, 0.65 ± 0.03
CC1=NP[C@]2(Cl)OC[C@@H]2O1 → CC(=O)N=P.ClC1=CCO1: 1.91 ± 0.03, 2.26 ± 0.03
OCC1CC=CCS1 → C=CC=C.OCC=S: 1.72 ± 0.02, 2.12 ± 0.02
OC1(F)C=CNSC1 → C=S.N=C/C=C(/O)F: 1.51 ± 0.02, 2.27 ± 0.03
C=C1CC2=C(C)SCOC12S → C=C1CC(C(C)=S)=C1S.C=O: 0.80 ± 0.03, 1.29 ± 0.03
C=C(N=S)C1C=C=NOC1 → C=C(/C=C/C#N)N=S.C=O: -2.59 ± 0.09, 0.08 ± 0.09
O=C1OCC=C=C1C(O)[SiH3] → C=CC#CC(O)[SiH3].O=C=O: -1.26 ± 0.03, 0.92 ± 0.03
CP(N)C1C=CNCO1 → C=O.CP(N)/C=C\C=N: 1.15 ± 0.03, 1.85 ± 0.03
C=C(N=S)C1C=C=NOC1 → C=C(/C=C\C#N)N=S.C=O: -2.54 ± 0.09, 0.15 ± 0.09